Reactions found by calculation (gas phase, electronic energies; products apart; from a machine-learned potential)

reactant: O=C=[C:3]1C2(CO2)[N:2]1[NH2:1]
product: O=C=[CH:3]C1([N:2]=[NH:1])CO1
bonds: broken N1–H4, N2–C3; formed C3–H4
barrier: 16.2 ± 2.1 kcal/mol
reaction energy: -40.3 ± 0.6 kcal/mol

reactant: O=C=[C:3]1[N:2]([NH2:1])[C:4]12C[O:5]2
product: O=C=[C:3]=[C:4](C[OH:5])[N:2]=[NH:1]
bonds: broken N1–H6, N2–C3, C4–O5; formed O5–H6
barrier: 53.2 ± 0.6 kcal/mol
reaction energy: -37.2 ± 0.6 kcal/mol

---

reactant: O=[C:2](CCN[NH2:1])[Cl:3]
product: O=[C:2]1CCN[NH:1]1.[ClH:3]
bonds: broken N1–H4, C2–Cl3; formed N1–C2, Cl3–H4
barrier: 12.2 ± 0.5 kcal/mol
reaction energy: -3.7 ± 0.5 kcal/mol

reactant: NNC[CH2:1][C:2](=O)[Cl:3]
product: NNC[CH:1]=[C:2]=O.[ClH:3]
bonds: broken C1–H4, C2–Cl3; formed Cl3–H4
barrier: 42.6 ± 0.5 kcal/mol
reaction energy: 28.4 ± 0.5 kcal/mol

reactant: NNC[CH2:1]C(Cl)=[O:2]
product: NNC/[CH:1]=C(/Cl)[OH:2]
bonds: broken C1–H3; formed O2–H3
barrier: 80.4 ± 0.5 kcal/mol
reaction energy: 14.1 ± 0.5 kcal/mol